Calculated reactions, lowest barriers found (gas phase, electronic energies; products apart; ±0.7 kcal/mol)

**CON(C)/C(=C/F)C(N)=O**
1. C/N=C(\CF)C(N)=O.C=O; barrier 38.9 kcal/mol   energy change -27.2 kcal/mol  (loss of formaldehyde)